Computed activation energies (gas phase, electronic energies; relative to separate molecules)

C=P.CC1=CC(=O)C=CC1=O
→ C=C1C(=O)C=CC(=O)C1CP: barrier 19.2 ± 0.8 kcal/mol  (addition)
→ C=P[C@@H]1C(=O)C=CC(=O)[C@H]1C: barrier 24.2 ± 0.8 kcal/mol  (addition)
→ CC1=CC2=CC(CPO2)C1=O: barrier 32.0 ± 2.2 kcal/mol  ([4+2] cycloaddition)
→ CC1=CC(=O)C2C=C1OPC2: barrier 32.2 ± 2.2 kcal/mol  ([4+2] cycloaddition)
→ CC1=CC(=O)C2C=C1OCP2: barrier 36.1 ± 0.8 kcal/mol  ([4+2] cycloaddition)
→ CC1=C2C=CC(=O)C1PCO2: barrier 37.8 ± 0.8 kcal/mol  ([4+2] cycloaddition)
→ CC1=CC2=CC(PCO2)C1=O: barrier 39.2 ± 0.8 kcal/mol  ([4+2] cycloaddition)
C=CC1=CC(=O)C=CC1=O.C=P
→ O=C1C=CC(=O)C2PCCC=C12: barrier 5.5 ± 0.9 kcal/mol  ([4+2] cycloaddition)
→ C=CC1=CC2=CC(PCO2)C1=O: barrier 36.2 ± 0.8 kcal/mol  ([4+2] cycloaddition)
C=P.CCC1=CC(=O)C=CC1=O
→ C/C=C1/C(=O)C=CC(=O)C1PC: barrier 15.1 ± 0.9 kcal/mol  (addition)
→ CCC1=CC(=O)C2C=C1OPC2: barrier 32.1 ± 2.2 kcal/mol  ([4+2] cycloaddition)
→ CCC12C=C(C=CC1=O)OCP2: barrier 36.7 ± 0.8 kcal/mol  ([4+2] cycloaddition)
→ CCC1=C2C=CC(=O)C1PCO2: barrier 37.2 ± 0.9 kcal/mol  ([4+2] cycloaddition)
→ CCC1=CC(=O)C2C=C1OCP2: barrier 38.8 ± 0.8 kcal/mol  ([4+2] cycloaddition)
→ CCC1=CC2=CC(PCO2)C1=O: barrier 39.1 ± 0.8 kcal/mol  ([4+2] cycloaddition)
C=P.O=C1C=CC(=O)C(Oc2ccccc2)=C1
→ O=C1C=C(Oc2ccccc2)C2=CC1CPO2: barrier 32.3 ± 1.2 kcal/mol  ([4+2] cycloaddition)
→ O=C1C(Oc2ccccc2)=CC2=CC1CPO2: barrier 34.0 ± 1.2 kcal/mol  ([4+2] cycloaddition)